Reactions found by calculation (gas phase, electronic energies; products apart; closed-shell steps only; machine-learned potential, ±0.5 kcal/mol)

C/C(=C/F)N(N)C(C)C([NH2:1])=[O:2]>>C/C(=C/F)N(N)C(C)C(=[NH:1])[OH:2]
broken N1-H3; formed O2-H3
barrier 50 kcal/mol; reaction energy 13 kcal/mol

C/C(=C/F)[N:1]([NH2:2])[CH:3](C)C(N)=O>>CC(=C/F)/[N:1]=[C:3](\C)C(N)=O.[NH3:2]
broken N1-N2, C3-H4; formed N2-H4
barrier 61 kcal/mol; reaction energy -18 kcal/mol

C/C(=C/F)N(N)[CH:1](C)C(=O)[NH2:2]>>C/C(=C/F)N(N)/[C:1](C)=C(/[O-])[NH3+:2]
broken C1-H3; formed N2-H3
barrier 80 kcal/mol; reaction energy 40 kcal/mol

C/C(=C/F)N(N)[CH:1](C)[C:2](=O)[NH2:3]>>C/C(=C/F)N(N)[CH2:1]C.O=[C:2]=[NH:3]
broken C1-C2, N3-H4; formed C1-H4
barrier 94 kcal/mol; reaction energy 18 kcal/mol

* * *

CN(C1=[CH:2]C1=N)[SH:1]>>C/[N+](=C1\C(=N)[CH2:2]1)[S-:1]
broken S1-H3; formed C2-H3
barrier 37 kcal/mol; reaction energy 5 kcal/mol

CN(S)[C:1]1=C[C:2]1=[NH:3]>>CN(S)/[CH:1]=C/[C:2]#[N:3]
broken C1-C2, N3-H4; formed C1-H4
barrier 51 kcal/mol; reaction energy -46 kcal/mol

* * *

CCC(=S)C1=C[NH:1][N:2]=C=C1>>CCC(=S)/C(C=[NH:1])=C/C#[N:2]
broken N1-N2
barrier 8 kcal/mol; reaction energy -49 kcal/mol

* * *

C=C(C)CC(=[CH2:1])[CH2:2][CH2:3][CH3:4]>>C=C(C)CC([CH3:1])=[CH2:2].[CH2:3]=[CH2:4]
broken C2-C3, C4-H5; formed C1-H5
barrier 61 kcal/mol; reaction energy 25 kcal/mol

C=C(CCC)[CH2:3][C:2](C)=[CH2:1]>>C=C(CCC)[C@@H:3]1[CH2:1][C@@H:2]1C
broken C3-H4; formed C1-C3, C2-H4
barrier 70 kcal/mol; reaction energy 8 kcal/mol

CCC[C:3]([CH2:2]C(C)=[CH2:1])=[CH2:4]>>CC([CH3:1])=[CH2:2].CCC[C:3]#[CH:4]
broken C2-C3, C4-H5; formed C1-H5
barrier 71 kcal/mol; reaction energy 36 kcal/mol

C=C(C)C[C:1](C[CH2:3][CH3:4])=[CH2:2]>>C=C(C)C[CH:1](C[CH:3]=[CH2:4])[CH3:2]
broken C3-H5, C4-H6; formed C1-H5, C2-H6
barrier 80 kcal/mol; reaction energy 2 kcal/mol

C=C(C)C[C:1](CC[CH3:3])=[CH2:2]>>C=C(C)C[CH:1]1CC[CH2:3][CH2:2]1
broken C3-H4; formed C1-H4, C2-C3
barrier 107 kcal/mol; reaction energy -13 kcal/mol

CCCC(C[C:2](C)=[CH2:1])=[CH2:3]>>CCCC1=[CH:3][CH2:1][CH:2](C)C1
broken C3-H4; formed C1-C3, C2-H4
barrier 108 kcal/mol; reaction energy -16 kcal/mol